Computed reactions and their energies (gas phase, electronic energies; reactants and products apart; closed-shell steps only)

# CNC(N)(CS)OC

| product | reaction energy (kcal/mol) | kind |
|---|---|---|
| CNC(=N)CS.CO | 7.4 ± 0.6 | loss of methanol |
| C/N=C(/N)CS.CO | 10.5 ± 0.6 | loss of methanol |
| C/N=C(/CS)OC.N | 10.4 ± 0.6 | loss of ammonia |
| CNC(S)(CN)OC | 5.6 ± 0.6 |  |
| CNC.NC(=O)CS | -6.7 ± 0.6 | loss of dimethylamine |
| C=S.CNC(N)OC | 29.1 ± 0.6 |  |

---

# O=CSC(CF)C(O)=S

| product | reaction energy (kcal/mol) | kind |
|---|---|---|
| O/C=[S+]\C(CF)=C(\O)[S-] | 27.7 ± 0.6 | [1,4] hydrogen shift |
| O=CSC(CF)C(=O)S | -0.5 ± 0.6 | [1,3] hydrogen shift |
| O=C1S[C@H](O)S[C@@H]1CF | -9.6 ± 0.6 |  |
| O/C(S)=C\CF.O=C=S | -0.2 ± 0.6 |  |
| O/C(S)=C/CF.O=C=S | 0.9 ± 0.6 |  |
| O=COC(=S)C(S)CF | 9.9 ± 0.6 |  |
| O/C(=C/CF)SOC=S | 35.4 ± 0.6 | [3,3] sigmatropic shift |

---

# CN=[N+]=[N-].N#Cc1ccc(C=C=O)cc1

| product | reaction energy (kcal/mol) | kind |
|---|---|---|
| Cn1nnnc1-c1ccc(C=C=O)cc1 | -28.3 ± 1.1 | [3+2] cycloaddition |
| CN1N=N/C(=C\c2ccc(C#N)cc2)O1 | 7.9 ± 1.1 | [3+2] cycloaddition |
| CN1N=N[C@H]2C(C#N)=CC=C(C=C=O)[C@H]21 | 4.6 ± 1.1 | cycloaddition |
| CN1N=N[C@H]2C=C(C=C=O)C=C[C@]21C#N | 10.3 ± 1.1 | [3+2] cycloaddition |

---

# C=C=O.COO

| product | reaction energy (kcal/mol) | kind |
|---|---|---|
| C=C(O)OOC | -13.9 ± 0.2 | addition |
| COOC(C)=O | -38.0 ± 0.2 | addition |
| COOCC=O | -14.0 ± 0.2 | addition |

---

# C[C@@H](N)C(=O)[C@H](C)S

| product | reaction energy (kcal/mol) | kind |
|---|---|---|
| CC(N)C=O.CC=S | 28.9 ± 0.6 |  |

---

# F.O=C=CF

| product | reaction energy (kcal/mol) | kind |
|---|---|---|
| O=C(F)CF | -42.6 ± 0.4 | addition |
| O/C(F)=C\F | -18.1 ± 0.4 | addition |

---

# NC1(C(=C=O)OCO)PCS1

| product | reaction energy (kcal/mol) | kind |
|---|---|---|
| N=C(PCS)C(=C=O)OCO | 1.2 ± 0.8 |  |
| C=O.NC1(C(=O)C=O)PCS1 | 3.7 ± 0.8 | loss of formaldehyde |
| NC1(C2=C(O)OCO2)PCS1 | -12.8 ± 0.8 |  |

---

# CC#COC1(C)CC1

| product | reaction energy (kcal/mol) | kind |
|---|---|---|
| C=C1CC1.CC=C=O | 0.4 ± 0.3 |  |
| CC1=CC1.CC=C=O | 11.8 ± 0.3 |  |
| C=C(C)CC(C)=C=O | -42.9 ± 0.3 |  |
| C=C1CC1.CC#CO | 29.4 ± 0.3 |  |
| CC#CO.CC1=CC1 | 40.9 ± 0.3 |  |